Calculated reaction path (gas phase, no zero-point energy; from a machine-learned potential, ±0.6 kcal/mol)

O=C=C=C1N=CC2(CNC2)O1 → C=[NH+]Cc1cnc(C#C[O-])o1 (ring opening)

17
reactant, positions in Å
O -2.730 4.165 1.525
C -2.298 3.256 0.944
C -1.962 2.287 0.140
C -1.023 1.348 0.281
N -0.142 1.178 1.377
C 0.582 0.163 1.088
C 0.249 -0.438 -0.232
C 1.421 -0.699 -1.200
N 1.346 -2.159 -0.915
C 0.018 -1.961 -0.269
O -0.801 0.404 -0.669
H 1.355 -0.205 1.751
H 1.133 -0.488 -2.228
H 2.367 -0.212 -0.972
H 2.036 -2.412 -0.219
H -0.789 -2.218 -0.954
H -0.133 -2.463 0.685

17
transition state, 30.8 kcal/mol above the reactant
O -2.810 4.334 1.550
C -2.458 3.317 1.099
C -2.242 2.191 0.495
C -1.228 1.308 0.558
N -0.072 1.307 1.282
C 0.581 0.216 0.924
C -0.130 -0.486 -0.071
C 1.895 -0.861 -1.193
N 1.464 -2.054 -0.640
C 0.016 -1.889 -0.578
O -1.282 0.167 -0.257
H 1.534 -0.051 1.350
H 1.472 -0.607 -2.154
H 2.879 -0.491 -0.951
H 1.873 -2.252 0.262
H -0.391 -1.966 -1.587
H -0.476 -2.636 0.047

17
product, 27.1 kcal/mol relative to the reactant
O -3.328 3.953 2.210
C -2.892 3.004 1.687
C -2.605 1.895 1.084
C -1.436 1.296 0.740
N -0.154 1.641 0.976
C 0.593 0.689 0.401
C -0.222 -0.243 -0.221
C 2.447 -1.443 -1.103
N 1.386 -1.943 -0.447
C 0.066 -1.535 -0.878
O -1.497 0.104 0.017
H 1.670 0.690 0.445
H 2.300 -1.105 -2.114
H 3.427 -1.530 -0.667
H 1.484 -2.155 0.535
H 0.064 -1.492 -1.967
H -0.674 -2.275 -0.569

Bond lengths, start to saddle to product (Å; atoms in order): C7–C8 1.54, 2.34, 3.06


CN/N=C1/CCCO1 → CN/N=C/CCC=O

18
reactant, positions in Å
C -2.017 1.630 0.763
N -2.284 0.662 -0.300
N -1.164 0.405 -1.125
C -0.174 -0.171 -0.583
C 1.077 -0.580 -1.310
C 2.061 -0.782 -0.161
C 1.130 -1.247 0.947
O -0.093 -0.524 0.734
H -1.480 2.510 0.396
H -1.437 1.165 1.553
H -2.975 1.944 1.173
H -2.956 1.072 -0.931
H 0.894 -1.518 -1.836
H 1.376 0.168 -2.038
H 2.520 0.167 0.115
H 2.847 -1.501 -0.377
H 1.474 -1.018 1.952
H 0.920 -2.315 0.874

18
transition state, 87.4 kcal/mol above the reactant
C -2.324 0.885 0.774
N -2.383 -0.112 -0.315
N -1.231 -0.097 -1.045
C -0.075 -0.310 -0.905
C 1.333 -0.180 -1.350
C 2.171 -0.585 -0.139
C 1.201 -0.356 1.041
O 0.737 0.863 1.135
H -2.360 1.906 0.395
H -1.380 0.754 1.306
H -3.178 0.694 1.417
H -3.141 0.081 -0.958
H 1.479 -0.811 -2.226
H 1.475 0.864 -1.622
H 3.054 0.045 -0.043
H 2.471 -1.633 -0.206
H 1.550 -0.844 1.969
H 0.324 -1.095 0.615

18
product, 6.8 kcal/mol relative to the reactant
C -2.789 -0.274 0.435
N -2.346 -0.707 -0.874
N -1.095 -0.357 -1.319
C -0.223 0.045 -0.471
C 1.160 0.374 -0.938
C 2.222 -0.223 -0.021
C 2.352 0.500 1.292
O 1.754 1.507 1.578
H -2.567 0.782 0.628
H -2.307 -0.867 1.213
H -3.861 -0.433 0.503
H -3.002 -0.526 -1.615
H 1.286 0.019 -1.959
H 1.285 1.459 -0.924
H 3.216 -0.197 -0.480
H 2.025 -1.278 0.192
H 3.056 0.052 2.016
H -0.446 0.186 0.585

Bond lengths, start to saddle to product (Å; atoms in order): C4–O8 1.37, 2.49, 3.20; C7–H18 1.09, 1.22, 2.90; C4–H18 2.81, 1.76, 1.09


CSCOO.O=[N+]=O → C=[S+]C.O=[N+]([O-])OO (substitution at oxygen)

14
reactant, positions in Å
C 0.370 0.624 -0.610
O -0.873 -0.254 -0.701
O -0.811 -1.196 0.351
S 0.200 1.855 0.616
C 0.848 1.010 2.074
H 1.201 -0.060 -0.453
H 0.379 1.082 -1.597
H -1.716 -1.149 0.701
H 0.161 0.253 2.435
H 0.960 1.785 2.828
H 1.822 0.581 1.858
O -1.003 -2.432 -1.891
N -0.854 -1.360 -2.276
O -0.726 -0.639 -3.169

14
transition state, 1.2 kcal/mol above the reactant
C 0.485 0.724 -0.606
O -0.952 -0.324 -0.722
O -0.856 -1.213 0.353
S 0.266 1.872 0.603
C 0.887 1.034 2.074
H 1.215 -0.061 -0.448
H 0.401 1.122 -1.609
H -1.787 -1.338 0.600
H 0.163 0.305 2.425
H 1.017 1.813 2.819
H 1.844 0.569 1.861
O -1.010 -2.451 -1.891
N -0.907 -1.334 -2.189
O -0.807 -0.618 -3.104

14
product, -6.0 kcal/mol relative to the reactant
C 0.544 1.682 -0.904
O -1.118 -0.617 -0.794
O -1.638 -0.574 0.509
S 0.266 1.997 0.645
C 1.146 0.730 1.557
H 1.167 0.862 -1.233
H 0.076 2.331 -1.634
H -2.572 -0.802 0.383
H 0.406 -0.005 1.866
H 1.583 1.216 2.426
H 1.915 0.287 0.933
O -1.085 -2.886 -0.367
N -0.693 -2.064 -1.117
O -0.040 -2.057 -2.105

Changing bonds at start, saddle and product (Å; atoms numbered as listed): C1–O2 1.52, 1.78, 2.84; O2–N13 1.93, 1.78, 1.54